Loss of acetone, calculated barrier and reaction energy (gas phase, electronic energies; products apart; closed-shell steps only; ±0.6 kcal/mol)

barrier, reaction energy in kcal/mol
C=N/C(F)=C(\C)C(C)(C)O>>C=N/C(F)=C\C.CC(C)=O  91.1  9.2
CC(C)(O)C(C)(N)Br>>CC(C)=O.CC(N)Br  91.9  12.3
C=C(C)CNC(C)(C)O>>C=C(C)CN.CC(C)=O  39.8  9.3
C=C(CC)OCOC(C)C>>C=C(CC)OC.CC(C)=O  80.8  4.2
CC(C)(O)C#CN>>C#CN.CC(C)=O  67.7  11.5
C=C(NO)C(=C=O)OC(C)C>>C=C(C#CO)NO.CC(C)=O  67.2  24.2